Loss of hydrogen fluoride, calculated (gas phase, electronic energies; products apart; closed-shell steps only)

(barrier, reaction energy; kJ/mol)
CCONC(=O)F>>CCON=C=O.F  206 ± 2  +103 ± 2
C=C(Br)C#CC(C)(F)S>>C=C(S)C#CC(=C)Br.F  240 ± 3  +41 ± 3
CC[C@H]1COC[C@@](C)(F)C1>>CCC1COC=C(C)C1.F  264 ± 3  +53 ± 3
OCC(F)O/C=C1\NCO1>>F.O/C=C/O/C=C1\NCO1  268 ± 3  +99 ± 3
FC1CSC/C1=C\Cl>>Cl/C=C1/C=CSC1.F  246 ± 2  +21 ± 2
CC(=N)C(C)(C)F>>CC1=NC1(C)C.F  282 ± 2  +146 ± 2
O=P(O)(O)OCC(F)(F)F>>F.O=P(O)(O)OC=C(F)F  314 ± 3  +144 ± 3
CCONC(=O)F>>F.O=C1CCON1  332 ± 2  +30 ± 2
NC(F)CBr>>F.N/C=C/Br  212 ± 2  +84 ± 1
C[C@]1(F)CN=C[C@@H]2CN[C@@H]21>>CC1=C2NCC2C=NC1.F  270 ± 3  +76 ± 3